Calculated reactions (gas phase, electronic energies; closed-shell steps only; machine-learned potential)

C[C@](O)(ON)[C@H](Cl)PCO
- CC(O)(C=[PH](Cl)CO)ON: barrier 200 ± 3 kJ/mol  ([1,2] shift of a group)
- C=P[C@@H](Cl)[C@@](C)(O)ON.O: barrier 219 ± 3 kJ/mol  (loss of water)
- CC(O)(/C=P/CO)ON.Cl: barrier 243 ± 3 kJ/mol  (loss of hydrogen chloride)
- CC(=O)C(Cl)PCO.NO: barrier 247 ± 3 kJ/mol
- C/C(ON)=C(/Cl)PCO.O: barrier 278 ± 3 kJ/mol  (loss of water)
- CC(=O)ON.OCPCCl: barrier 326 ± 3 kJ/mol
- C=C(O)C(Cl)PCO.NO: barrier 426 ± 3 kJ/mol
C/C=C/C(C)=C(\C)CS
- C=C(CS)/C(C)=C\CC: barrier 173 ± 3 kJ/mol  ([1,5] hydrogen shift)
- C/C=C/[C@H](C)[C@@]1(C)CS1: barrier 228 ± 3 kJ/mol
- CC/C=C(C)/C(C)=C/S: barrier 367 ± 3 kJ/mol  ([1,5] hydrogen shift)
C[C@H]1NPC[C@]1(C)OOBr
- Br.C[C@H]1NP2C[C@]1(C)OO2: barrier 101 ± 9 kJ/mol  (loss of hydrogen bromide)
- C/C=[NH+]\PCC(C)=O.[O-]Br: barrier 135 ± 9 kJ/mol
C=CO/C=C\N(OC)SN
- C=COC/C=N/SN.C=O: barrier 108 ± 3 kJ/mol  (loss of formaldehyde)
- C=COC/C=N/OC.N=S: barrier 173 ± 3 kJ/mol
- C#C.CON(CC=O)SN: barrier 281 ± 3 kJ/mol  (loss of acetylene)